Computed activation energies (electronic energies, gas phase; closed-shell steps only; ±0.4 kcal/mol)

**CC1=C(C)CC(C)(CO)C1**

| product | barrier (kcal/mol) | kind |
|---|---|---|
| C=O.CC1=C(C)CC(C)C1 | 90.7 | loss of formaldehyde |
| CCC1(O)CC(C)=C(C)C1 | 99.6 |  |

**SC1[CH-][O+]=[SiH]O1**

| product | barrier (kcal/mol) | kind |
|---|---|---|
| SC1C[O+]=[Si-]O1 | 13.7 | hydrogen shift |
| O=CC(S)[O+]=[SiH-] | 16.0 | ring opening |
| O1[SiH-][OH+][C@H]2S[C@@H]12 | 34.1 |  |

**CB/C(C)=C/S**

| product | barrier (kcal/mol) | kind |
|---|---|---|
| CB=C(C)CS | 50.9 | [1,3] hydrogen shift |
| C=C(BC)C=S.[H][H] | 56.9 | loss of hydrogen |
| CBC(C)C=S | 71.7 |  |

**C/[O+]=C/C1CCC1**

| product | barrier (kcal/mol) | kind |
|---|---|---|
| C=C.C=C/C=[O+]/C | 37.3 | retro-[2+2] cycloaddition |
| C1=CCC1.C=[O+]C | 39.8 |  |
| [CH2+][C@H]1C[C@@H]1COC | 44.0 |  |